Isomers, calculated energies in kcal/mol (gas phase, no zero-point energy; best shapes found; from a machine-learned potential, ±0.6 kcal/mol)

isomer,energy
C[C@@H]1CO[C@@H](Cl)[C@@H]1Cl,0.0
CC(CO)/C(Cl)=C/Cl,13.6
C[C@@H]1CO[C@@]1(Cl)CCl,17.1
CC(C=C(Cl)Cl)CO,17.7
C[C@@H]1CO[C@]1(Cl)CCl,17.9
C[C@@H]1[C@@H](O)[C@]1(Cl)CCl,21.7

isomer,energy
C[C@@H]1C[C@@]1(C)OC=O,0.0
C=C1OCOC1(C)C,3.0
C[C@@]12C[C@]1(C)OCO2,17.9
C=C1CC1(C)OCO,37.8
CC1=CC1(C)OCO,42.9